Calculated reactions, lowest barriers found (gas phase, electronic energies; reactants and products apart; closed-shell steps only; from a machine-learned potential, ±0.6 kcal/mol)

product, barrier, reaction energy (kcal/mol)

COC(=O)OCN.NO
COC(=O)NO.NCO	45.3	3.8
COC(O)(NO)OCN	46.6	8.7
COC(=O)ON.NCO	48.3	4.6
CO.NCOC(=O)ON	52.3	3.7